Substituent effects on [R]C=CC=O with phosphine (addition), computed (electronic energies, gas phase; relative to separate molecules; lowest routes found)

R = cyanomethyl: N#CC/C=C/C=O.P → N#CCC/C=C\OP

barrier, kcal/mol
CC(=O)/C=C/C=O.P → CC(=O)C/C=C\OP: 41.8 ± 2.1
C#CC/C=C/C=O.P → C#CCC/C=C\OP: 41.0 ± 0.6
O=C/C=C/F.P → FC/C=C\OP: 41.9 ± 0.5
O=C/C=C/c1ccc(C(F)(F)F)cc1.P → FC(F)(F)c1ccc(C/C=C\OP)cc1: 42.1 ± 1.1
N#CC/C=C/C=O.P → N#CCC/C=C\OP: 40.4 ± 0.6
C=CC=O.P → C/C=C\OP: 38.4 ± 2.0
Nc1ccc(/C=C/C=O)cc1.P → Nc1ccc(C/C=C\OP)cc1: 43.2 ± 0.8
CS/C=C/C=O.P → CSC/C=C\OP: 44.3 ± 0.6